Calculated reactions (gas phase, electronic energies; relative to the pair in contact; ±0.4 kcal/mol)

O=[S:2]([O-])(=[CH2:1])[Cl:3].[NH3:4] → O=[S:2](=O)([CH3:1])[NH2:4].[Cl-:3] (exchange): broken S2–Cl3, N4–H5; formed C1–H5, S2–N4; activation energy 43.0 kcal/mol

O=[S:2]([O-])(Cl)=[CH2:1].[NH3:3] → O=[S:2]([O-])Cl.[CH3:1][NH2:3] (exchange): broken C1–S2, N3–H4; formed C1–N3, C1–H4; activation energy 46.6 kcal/mol

O=[S:2]([O-])(Cl)=[CH2:1].[NH3:3] → O=[S:2]([O-])Cl.[CH2-:1][NH3+:3] (substitution at carbon): broken C1–S2; formed C1–N3; activation energy 54.8 kcal/mol